Computed reactions, easiest found (gas phase, no zero-point energy; relative to separate molecules; from a machine-learned potential, ±0.8 kcal/mol)

product, barrier, reaction energy (kcal/mol)

Reactions of C1OCS[SiH2]1.C=CP(C)NC
CNP(C)C1C[SiH2]COCS1	35	-11
CNP(C)CC[SiH]1COCS1	71	-34  (addition)
CNP(C)[C@@H](C)[Si@H]1COCS1	79	-35  (addition)
CNP(C)[C@@H](C)[C@H]1OC[SiH2]S1	85	-29  (addition)